Isomers by computed energy, kJ/mol (gas phase, no zero-point energy; best shapes found; from a machine-learned potential)

CP1CC=NC1=O < C/P=C\CN=C=O < CP1C(=O)N2CC21 < CP(C=O)C1C=N1
0, 51 ± 2, 143 ± 2, 216 ± 2

CC1CCCC1=C=C=O < CCCC(C)=C=C=C=O < C[C@@H]1C[C@@]1(C)C#CC=O < C=C(CCC)C1=C=C1O
0, 92 ± 2, 105 ± 2, 235 ± 2

CN1C(=O)COCC1O < CN1C(O)=COCC1O < C/N=C(\O)COCC=O < CN/C(O)=C\OCC=O < C[NH+]1C([O-])=COCC1O
0, 108 ± 3, 124 ± 3, 167 ± 3, 190 ± 3

CCS[BH-](C#[N+]C)C=O ≈ CCSB(C=O)/C=N\C < C/C=[S+]\[BH-](C=O)/C=N/C
0, 0, 101 ± 3

C=NSC(=C)CCC(N)=O < C=NSC1CCC(=N)OC1 < C=NSC1CC=C(N)OC1 < C=NSC(CO)CC=C=N
0, 29 ± 3, 51 ± 3, 154 ± 3

C=NC(=O)C(S)=C=CC(=S)Cl < C/N=C(/O)C(=S)C#CC(=S)Cl < CN1C(=O)C1(S)C#CC(=S)Cl
0, 59 ± 3, 134 ± 3

C[C@@H](Br)[C@H]1CCOC1 ≈ C[C@@H](Br)[C@@H]1CCOC1 < C=C(CCO)C(C)Br < C=CC(C)(Br)CCO < C[C@@H](Br)[C@]1(C)CCO1 < C[C@@H](Br)[C@@]1(C)CCO1
0, 0, 33 ± 2, 43 ± 2, 47 ± 2, 49 ± 2

C=CC(N)CN < NCC1(N)CC1 < NCC1([NH3+])[CH-]C1
0, 13 ± 2, 298 ± 2

CC(=S)C1=C(C)CO[SiH2]1 < C=C1CO[SiH2]/C1=C(\C)S < C=C1CO[SiH2][C@@]12S[C@@H]2C < C=C1S[C@@]12[SiH2]OC[C@@H]2C < CC1CO[SiH2]/C1=C1/CS1 < C/C([S-])=C1\[SiH2][O+]=CC1C
0, 37 ± 3, 42 ± 3, 66 ± 3, 71 ± 3, 175 ± 3

CN[C@@]1(C)S[C@]1(C)CO < C=C(CO)C(C)(S)NC < C=C(CO)C(C)([S-])[NH2+]C
0, 27 ± 3, 54 ± 3